Addition, calculated (gas phase, no zero-point energy; relative to separate molecules; closed-shell steps only; ±0.8 kcal/mol)

barrier in kcal/mol
CC(=S)PCS.F/C=C1/NCS1 | C[C@@H](PCS)S[C@@H](F)C1=NCS1 | 15.5
C#CC(C)CS.C1=C(C2=NC2)N1 | C=C([C@@H](C)CS)[C@]1(C2=NC2)C=N1 | 16.9
B1C=CNC1.CN(C)C(S)S | CN(C)C(S)S[BH-]1CC=[NH+]C1 | 21.2
CP(C)c1ccccn1.S | CP(C)C1=CC=CC(S)N1 | 26.1
C=CS/C=C\S.CNOC(C)=O | C=CS[C@@H](C=S)[C@@](C)(O)ONC | 31.7
Br.CSc1ccccn1 | CSC1=CC(Br)CC=N1 | 37.4
C=P.OCc1ccccn1 | C=PC1C=CCN=C1CO | 40.6
Br.CS(=O)(=O)c1ccccn1 | CS(=O)(=O)C1(Br)C=CCC=N1 | 42.6
C#[N+][O-].FC(F)(F)c1ccccn1 | [O-][N+]#CC1C=CCN=C1C(F)(F)F | 45.4
C=C(C)c1ccccn1.CO | COCC(C)c1ccccn1 | 55.0
Brc1ccccn1.CNC | CN(C)C1(Br)CC=CC=N1 | 56.2
c1cc[nH]c1.c1ccncc1 | C1=CC(c2cc[nH]c2)N=CC1 | 56.6
BO.ClCc1ccccn1 | OBC1C=CNC(CCl)=C1 | 59.6
CS(=O)c1ccccn1.F | CS(=O)C1=CCC(F)C=N1 | 68.2
CCc1ccccn1.S | CCC1=CC=CCN1S | 98.9